Isomers, calculated energies in kcal/mol (gas phase, electronic energies; best shapes found; machine-learned potential, ±0.6 kcal/mol)

| isomer | energy |
|---|---|
| C[C@H](C=O)[C@@](C)(N)Cl | 0.0 |
| CC(C)(N)C(Cl)C=O | 5.2 |
| CC(C)(N)/C(Cl)=C\O | 9.5 |
| CC1(C)N[C@H](O)[C@H]1Cl | 14.1 |

| isomer | energy |
|---|---|
| C[C@H]1CCC[C@@H]1C#N | 0.0 |
| C[C@H]1CC[C@@H](C#N)C1 | 0.7 |
| C=CCC(C#N)CC | 17.4 |
| CC[C@]1(C#N)C[C@@H]1C | 20.6 |
| C=CCC1[C]NCC1 | 57.2 |

| isomer | energy |
|---|---|
| C=C1C=C(C=S)C1 | 0.0 |
| C#C/C=C(\C)C=S | 2.6 |
| C=C=CC(=C)C=S | 7.7 |
| C=CC1=C(C=S)C1 | 21.8 |

| isomer | energy |
|---|---|
| CC1=NC(=O)C(CS)N1 | 0.0 |
| CC(N=C=O)/N=C/CS | 18.3 |
| C[C@H]1N2C(=O)[C@H](CS)N12 | 66.5 |
| C=CN1N=C(O)C1CS | 68.3 |
| CC1=NN1C(C=O)CS | 80.0 |

| isomer | energy |
|---|---|
| BC1SCCC1(C)C | 0.0 |
| CCC(C)(C)C1=[S+][BH2-]1 | 7.3 |
| BC(SCC)=C(C)C | 11.3 |

| isomer | energy |
|---|---|
| N[C@H]1CN(S)[C@H](F)O1 | 0.0 |
| N=CCN(S)C(O)F | 11.0 |
| NC(CF)O/C=N/S | 13.5 |
| NC([O-])C/[N+](S)=C/F | 67.4 |